Loss of ethanol: 5 computed examples (gas phase, no zero-point energy; closed-shell steps only)

(barrier; kJ/mol)
C#COC(C)(C=C)OCC | C#COC(C)=C=C.CCO | 344 ± 2
CCOC/C(N)=C\O | C=C(N)C=O.CCO | 145 ± 2
CCOC(N)(F)CC(C)=O | CC(=O)CC(=N)F.CCO | 256 ± 3
CCON(C)C(C)F | C=NC(C)F.CCO | 253 ± 2
CCON(C)C(C)F | C/N=C(/C)F.CCO | 266 ± 9